Computed reactant, transition state and product (gas phase, no zero-point energy; ±0.6 kcal/mol)

O=C(F)C12C=C1C2 → C=C1C=C1C(=O)F (ring opening)

10
reactant, positions in Å
O 1.22 -1.79 0.87
C 0.73 -0.73 1.06
F 1.03 -0.01 2.16
C -0.28 -0.04 0.23
C -0.37 1.39 0.10
C 0.10 1.06 -1.13
C -0.46 -0.39 -1.19
H -0.43 2.24 0.75
H -1.48 -0.39 -1.55
H 0.16 -1.17 -1.61

10
transition state, 34.6 kcal/mol above the reactant
O 1.13 -1.59 0.81
C 0.54 -0.67 1.26
F 0.66 -0.33 2.57
C -0.46 0.22 0.67
C -0.22 1.44 0.08
C 0.20 0.78 -1.03
C -0.24 -0.41 -1.50
H -0.48 2.46 0.28
H -1.27 -0.69 -1.31
H 0.37 -1.06 -2.11

10
product, -16.8 kcal/mol relative to the reactant
O -0.46 -1.92 1.81
C -0.40 -0.74 1.77
F -0.61 0.02 2.86
C -0.11 0.09 0.61
C 0.03 1.31 0.13
C 0.20 0.22 -0.79
C 0.45 -0.27 -2.00
H 0.02 2.37 0.32
H 0.46 -1.34 -2.17
H 0.65 0.39 -2.83

Bond lengths, start to saddle to product (Å; atoms in order): C4–C7 1.48, 2.27, 2.69


O=c1ccc(=O)so1 → O=C1C=C=C(O)SO1 ([1,3] hydrogen shift)

10
reactant, positions in Å
O -0.20 -2.70 0.34
C 0.04 -1.53 0.29
C -0.77 -0.58 -0.49
C -0.56 0.74 -0.59
C 0.53 1.45 0.07
O 0.73 2.64 -0.01
S 1.64 0.52 1.06
O 1.13 -1.07 0.98
H -1.60 -1.04 -1.00
H -1.22 1.37 -1.18

10
transition state, 67.9 kcal/mol above the reactant
O 0.89 2.66 -0.09
C 0.59 1.51 0.05
C -0.47 0.82 -0.69
C -0.80 -0.48 -0.53
C -0.08 -1.29 0.43
O -0.58 -2.46 0.39
S 1.17 -0.79 1.42
O 1.34 0.79 1.00
H -0.97 1.46 -1.40
H -1.28 -1.96 -0.45

10
product, 57.6 kcal/mol relative to the reactant
O 0.96 2.71 -0.04
C 0.62 1.57 0.06
C -0.44 0.91 -0.71
C -0.86 -0.38 -0.63
C -0.17 -1.20 0.31
O -0.54 -2.45 0.42
S 1.09 -0.78 1.33
O 1.33 0.80 0.99
H -0.91 1.61 -1.39
H -1.27 -2.52 -0.23

Changing bonds at start, saddle and product (Å; atoms numbered as listed): C4–H10 1.08, 1.56, 2.22; O6–H10 2.60, 1.21, 0.98